[R]COC=O (loss of carbon dioxide): calculated barriers for 28 substituents R (gas phase, electronic energies; products apart; closed-shell steps only; lowest routes found)

R = 2-hydroxyethyl: O=COCCCO → CCCO.O=C=O

| R | barrier (kcal/mol) | reaction energy (kcal/mol) |
|---|---|---|
| methoxy | 64.8 ± 0.2 | -14.5 ± 0.2 |
| 2-thienyl | 70.3 ± 0.7 | -20.8 ± 0.6 |
| dimethylphosphino | 70.8 ± 0.5 | -22.6 ± 0.5 |
| 4-chlorophenyl | 74.3 ± 0.8 | -20.7 ± 0.8 |
| 4-(trifluoromethyl)phenyl | 76.7 ± 1.0 | -21.3 ± 1.0 |
| 4-pyridyl | 78.3 ± 0.7 | -21.9 ± 0.7 |
| silyl | 78.7 ± 0.3 | -26.5 ± 0.4 |
| hydroxymethyl | 79.4 ± 0.2 | -19.1 ± 0.2 |
| cyclobutyl | 81.6 ± 0.4 | -19.1 ± 0.3 |
| carbamoyl | 81.8 ± 0.5 | -21.5 ± 0.5 |
| isopropyl | 82.0 ± 0.3 | -19.0 ± 0.3 |
| ethyl | 82.1 ± 0.2 | -18.9 ± 0.2 |
| 2-oxopropyl | 82.3 ± 0.3 | -19.9 ± 0.3 |
| methoxymethyl | 82.9 ± 0.3 | -20.7 ± 0.3 |
| methyl | 83.1 ± 0.2 | -18.9 ± 0.2 |
| trifluoromethoxy | 83.2 ± 0.6 | -19.7 ± 0.6 |
| carboxymethyl | 83.9 ± 0.3 | -20.6 ± 0.3 |
| propargyl | 84.6 ± 0.3 | -20.0 ± 0.3 |
| fluoromethyl | 85.4 ± 0.4 | -21.5 ± 0.4 |
| chloromethyl | 85.5 ± 0.4 | -21.2 ± 0.4 |
| acetyl | 85.9 ± 0.3 | -22.2 ± 0.3 |
| 2-hydroxyethyl | 86.0 ± 0.3 | -16.1 ± 0.3 |
| chloro | 87.1 ± 0.4 | -21.2 ± 0.3 |
| H | 87.1 ± 0.2 | -23.8 ± 0.2 |
| cyanomethyl | 87.2 ± 0.5 | -21.4 ± 0.5 |
| fluoro | 87.5 ± 0.3 | -15.3 ± 0.3 |
| bromo | 87.7 ± 0.4 | -22.2 ± 0.4 |
| trifluoromethyl | 92.0 ± 0.6 | -26.4 ± 0.6 |